Computed reactions, easiest found (electronic energies, gas phase; reactants and products apart)

reaction, reaction energy, barrier (kcal/mol)
CP1SC1C#N -> C=PSC=C=N | 36 ± 1 | 53 ± 1
CP1SC1C#N -> C=PC(S)C#N | 25 ± 1 | 61 ± 1
CP1SC1C#N -> CPC(=S)C#N | 20 ± 1 | 62 ± 2
CP1SC1C#N -> CP(C#N)C=S | 15 ± 1 | 86 ± 1
C=NC(=O)/C=C(/O)OCN -> C=N.C=N/C(O)=C/C(=O)O | 0 ± 1 | 11 ± 1
C=NC(=O)/C=C(/O)OCN -> C=N/C(=C/C(=O)O)OCN | -7 ± 1 | 21 ± 1
C=NC(=O)/C=C(/O)OCN -> C=NC(=O)C=C=O.NCO | 14 ± 1 | 39 ± 1
C=NC(=O)/C=C(/O)OCN -> C=NC(=O)CC(=O)OCN | -18 ± 1 | 41 ± 1
C=NC(=O)/C=C(/O)OCN -> C=N/C(O)=C\C(=O)OCN | -4 ± 1 | 60 ± 1
CC1=C(CBr)ON1.S/C=C/CS -> C[C@@H]1NO[C@@]1(CBr)[C@@H](C=S)CS | -27 ± 1 | 21 ± 1
CC1=C(CBr)ON1.S/C=C/CS -> CC1(C(CS)CS)NO/C1=C\Br | -25 ± 1 | 36 ± 1
CC1=C(CBr)ON1.S/C=C/CS -> CC1=C(CBr)ON1C(S)CCS | -25 ± 1 | 47 ± 2
C#C/C(=C\O)C(C)(O)P -> C=C=C(C=O)C(C)(O)P | -6 ± 1 | 38 ± 1
C#C/C(=C\O)C(C)(O)P -> C#C/C(=C\O)C(C)=P.O | 6 ± 1 | 54 ± 1
C#C/C(=C\O)C(C)(O)P -> C=C(O)P.C=C=C=CO | 35 ± 1 | 73 ± 1